[1,3] hydrogen shift: 4 computed examples (gas phase, no zero-point energy; closed-shell steps only; from a machine-learned potential)

(reaction energy; kcal/mol)
OC(O)C1(F)CCC(S)=NO1 → OC(O)C1(F)CCC(=S)NO1: 0.7 ± 0.8
C[N+](C)=CC(O)CN → CN(C)CC(O)C=[NH2+]: 5.6 ± 0.6
C=C(CN)C(C)=N → C=C(N)C(=C)CN: 4.8 ± 0.5
N=C1NC(=O)C(=C=S)N1O → N=C1NC(=O)C(C#[S+])N1[O-]: 34.7 ± 2.1